Partners for CS(=O)(=O)OCS: lowest calculated barriers found (electronic energies, gas phase; reactants and products apart; closed-shell steps only; ±3 kJ/mol)

- hydrazine → CS(=O)(O)(NN)OCS (barrier 211 kJ/mol, reaction energy 182 kJ/mol)
- formonitrile oxide → C#N.CS(=O)(=O)OC[SH]=O (barrier 218 kJ/mol, reaction energy -90 kJ/mol)
- acetic acid → C=S(=O)(OCS)OC(C)(O)O (barrier 219 kJ/mol, reaction energy 212 kJ/mol)
- imidazole → CS(=O)(O)(OCS)n1ccnc1 (barrier 221 kJ/mol, reaction energy 195 kJ/mol)
- isoprene → CC1=CCOS(C)(=O)(OCS)C1 (barrier 280 kJ/mol, reaction energy 158 kJ/mol)